Substituent effects on [R]C=C=C with formonitrile oxide ([3+2] cycloaddition), computed (electronic energies, gas phase; relative to separate molecules; lowest routes found; from a machine-learned potential, ±0.03 eV)

R = methylsulfonyl: C#[N+][O-].C=C=CS(C)(=O)=O → CS(=O)(=O)/C=C1\CC=NO1

barrier, eV
C#[N+][O-].C=C=COC(F)(F)F → FC(F)(F)O/C=C1\CC=NO1: 0.53
C#[N+][O-].C=C=CCl → Cl/C=C1\CC=NO1: 0.55
C#[N+][O-].C=C=CBr → Br/C=C1\CC=NO1: 0.55
C#[N+][O-].C=C=CS(C)(=O)=O → CS(=O)(=O)/C=C1\CC=NO1: 0.60
C#[N+][O-].C=C=CCCl → ClC/C=C1\CC=NO1: 0.61
C#CCC=C=C.C#[N+][O-] → C#CC/C=C1\CC=NO1: 0.62
C#[N+][O-].C=C=CC(=C)C → C=C(C)/C=C1\CC=NO1: 0.62
C#[N+][O-].C=C=CCO → OC/C=C1\CC=NO1: 0.63
C#[N+][O-].C=C=C → C=C1CC=NO1: 0.64
C#[N+][O-].C=C=CCOC → COC/C=C1\CC=NO1: 0.66
C#[N+][O-].C=C=CCCO → OCC/C=C1\CC=NO1: 0.67